Lowest calculated barriers found (gas phase, no zero-point energy; reactants and products apart; closed-shell steps only; machine-learned potential)

product, barrier, reaction energy (kJ/mol)

N/C=C1/CONC1=C=O
N=CC1=C(C=O)NOC1	113 ± 3	-45 ± 3  ([1,5] hydrogen shift)
C=C(C=[NH2+])C(=C=O)N[O-]	164 ± 9	153 ± 9  (ring opening)

CC1(S)CCCO1
CC(=S)CCCO	149 ± 2	39 ± 2
C=C1CCCO1.S	207 ± 2	86 ± 2  (loss of hydrogen sulfide)
CC1=CCCO1.S	210 ± 2	79 ± 2  (loss of hydrogen sulfide)
CCCOC(C)=S	313 ± 2	7 ± 2
C/C(S)=C/CCO	342 ± 2	45 ± 2
SCC1CCCO1	343 ± 2	15 ± 2
C/C(S)=C\CCO	346 ± 2	55 ± 2
C.S=C1CCCO1	366 ± 9	34 ± 2  (loss of methane)

C=C(OC)C(=C=O)CN
COC1=C(CN)C(=O)C1	105 ± 3	-16 ± 3  (ring closure (ring of 4))
C=C(C=C=O)OC.C=N	265 ± 3	96 ± 3
C=C(OC)C1CNC1=O	293 ± 3	-56 ± 3

N[C@H]1CC=C(S)[C@@H]1F
F.NC1=CC(S)=CC1	253 ± 2	26 ± 2  (loss of hydrogen fluoride)
N[C@H]1CCC(=S)[C@@H]1F	258 ± 2	3 ± 2  ([1,3] hydrogen shift)
F.NC1C=CC(S)=C1	266 ± 2	59 ± 2  (loss of hydrogen fluoride)
[NH3+]C1CC=C(S)[C-]1F	287 ± 2	268 ± 2  ([1,3] hydrogen shift)
F[C@@H]1[C@@H]2CC[C@@]1(S)N2	315 ± 9	60 ± 2

C#CN1NC1C.CC(CF)N=S
C[C@H]1N=C=CN([C@@H](C)CF)SN1	64 ± 9	-275 ± 9

C=NCC(C)=S.Nc1con(N)c1=S
C=N/C=C(\C)SSC1C(N)=CON1N	149 ± 4	-21 ± 4  (addition)

CN(N)C1=COC(C)(C)C1
C[N+](=N)[C-]1COC(C)(C)C1	178 ± 3	50 ± 3  ([1,4] hydrogen shift)
C=C(C)C/C(=C\O)N(C)N	251 ± 3	56 ± 3
CN1[C@H]2OC(C)(C)C[C@]21N	277 ± 9	-37 ± 3
C=NC1=COC(C)(C)C1.N	305 ± 3	-39 ± 3  (loss of ammonia)
CN(N)C1=C[OH+]C(C)(C)[CH-]1	345 ± 3	296 ± 3  (hydrogen shift)

C/N=C(\C)NS.COC(Cl)C#N
C=N[C@](C)(NS)C(=N)[C@H](Cl)OC	183 ± 4	-12 ± 4  (addition)